Computed reactant, transition state and product (gas phase, no zero-point energy; from a machine-learned potential, ±0.7 kcal/mol)

CNC/C(CCl)=C(\Br)OC → C=NCC(=C)C(Br)OC.Cl (loss of hydrogen chloride)

21
reactant, positions in Å
C -0.79 -2.32 -1.14
N -1.82 -1.30 -1.06
C -1.64 -0.39 0.06
C -0.36 0.42 0.04
C -0.26 1.54 -0.94
Cl 0.17 0.96 -2.59
C 0.69 0.19 0.84
Br 0.70 -1.17 2.18
O 1.86 0.85 0.70
C 2.35 1.51 1.87
H -0.82 -2.93 -0.24
H 0.23 -1.92 -1.25
H -0.99 -2.97 -1.99
H -1.83 -0.78 -1.93
H -2.48 0.31 0.05
H -1.71 -0.96 0.98
H 0.51 2.25 -0.67
H -1.22 2.04 -1.05
H 2.63 0.79 2.63
H 1.60 2.19 2.26
H 3.23 2.06 1.54

21
transition state, 41.0 kcal/mol above the reactant
C -0.58 -2.18 -0.88
N -1.53 -1.24 -1.04
C -1.80 -0.33 0.13
C -0.57 0.48 0.23
C -0.46 1.71 -0.57
Cl -0.33 1.44 -2.42
C 0.60 -0.28 0.49
Br 0.54 -1.28 2.25
O 1.83 0.25 0.26
C 2.31 1.16 1.25
H -0.68 -2.85 -0.03
H 0.49 -1.30 -0.22
H -0.09 -2.54 -1.77
H -1.44 -0.71 -1.90
H -2.68 0.26 -0.11
H -1.99 -0.96 0.99
H 0.43 2.28 -0.35
H -1.34 2.33 -0.49
H 2.62 0.61 2.14
H 1.54 1.88 1.52
H 3.16 1.66 0.81

21
product, 4.3 kcal/mol relative to the reactant
C -1.43 -2.41 -1.02
N -1.30 -1.17 -1.22
C -1.47 -0.26 -0.09
C -0.22 0.56 0.11
C -0.23 1.88 -0.07
Cl -0.78 0.12 -3.96
C 1.07 -0.17 0.36
Br 0.79 -1.61 1.74
O 2.15 0.61 0.68
C 2.13 1.24 1.95
H -1.66 -2.83 -0.04
H 1.35 -0.76 -0.51
H -1.31 -3.09 -1.86
H -0.99 -0.45 -2.78
H -2.29 0.42 -0.33
H -1.72 -0.81 0.82
H 0.67 2.47 0.03
H -1.14 2.39 -0.34
H 2.41 0.53 2.72
H 1.14 1.65 2.18
H 2.85 2.05 1.90

Bond lengths, start to saddle to product (Å; atoms in order): C1-H12 1.10, 1.53, 3.27; N2-H14 1.01, 1.01, 1.75; C5-Cl6 1.81, 1.87, 4.31; Cl6-H14 2.73, 2.48, 1.32; C7-H12 3.01, 1.25, 1.09